Loss of ethylene, calculated (gas phase, electronic energies; products apart; closed-shell steps only; from a machine-learned potential, ±0.7 kcal/mol)

barrier, reaction energy in kcal/mol
C#CC(C=S)CC>>C#C/C=C/S.C=C  46.4  24.4
C=N[C@](C)(CC)[C@H]1NNCO1>>C/N=C(\C)C1NNCO1.C=C  56.9  23.5
CCC(C)/C(N)=N/N>>C/C=C(/N)NN.C=C  63.5  43.5
CC[C@]1(F)N=C[C@@H](C)C1=O>>C=C.CC1C=NC(F)=C1O  64.9  41.0
CC[C@](O)(CCl)C1=CS[C@H]1S>>C=C.O/C(CCl)=C1\CSC1S  66.3  25.4
CCSC(C)(OC)OCCl>>C=C.COC(C)(S)OCCl  76.7  27.0